Loss of hydrogen chloride, calculated (gas phase, no zero-point energy; closed-shell steps only)

(barrier; kcal/mol)
C[C@]1(Cl)C(C=O)=C=CC[C@@H]1N → C=C1C(C=O)=C=CCC1N.Cl: 48.9 ± 0.8
N[C@H](Cl)O[C@@H]1CS1 → Cl.N=COC1CS1: 18.6 ± 0.5
CC(N)(Cl)N=C=O → CC(=N)N=C=O.Cl: 20.6 ± 0.5
C/C=C(\S)CCCCl → C=CC/C(S)=C/C.Cl: 61.3 ± 0.6
COC[C@]1(C)CC[C@@H]1NCl → COCC1(C)CCC1=N.Cl: 56.2 ± 2.1
S/C=C/Cl → C#CS.Cl: 77.8 ± 0.3
CC/C=C/Cl → C#CCC.Cl: 74.5 ± 0.3
C/C(=C/C(C)C)C(C)Cl → C/C=C(\C)C=C(C)C.Cl: 44.0 ± 0.6
S/C=N/CCCl → CCN=C=S.Cl: 83.6 ± 0.5
CC(F)=C=C(Cl)C1(Cl)CN1 → CC(F)=C=C(Cl)C1=NC1.Cl: 42.9 ± 0.7
NC1=C([SiH3])CCCC1Cl → Cl.NC1=C([SiH3])CCC=C1: 51.5 ± 0.6
CC(C)/C=C/Cl → C#CC(C)C.Cl: 74.4 ± 0.4
C/C(N)=C1\CCCC(Cl)C1=N → C/C(N)=C1\CCC=CC1=N.Cl: 56.0 ± 0.8
NC(=O)/C=C/Cl → C#CC(N)=O.Cl: 81.6 ± 0.4
O=C(CCCl)/N=C\c1ccco1 → C=CC(=O)/N=C\c1ccco1.Cl: 58.6 ± 0.8